Loss of water: 10 computed examples (electronic energies, gas phase; products apart, ions in contact; closed-shell steps only; machine-learned potential, ±0.6 kcal/mol)

(barrier, reaction energy; kcal/mol)
- CS(=O)(=[OH+])C/C=N\O → CS(=O)(=O)CC#[NH+].O: 35, -24
- OC([SiH3])NCC#CCl → O.[SiH2]=CNCC#CCl: 59, 26
- C=N[C@]1(O)CO[Si@H](C)C1 → C=NC1=C[SiH](C)OC1.O: 60, 12
- CCCC#CC(C)O → C=CC#CCCC.O: 70, 11
- CCN1CCC(O)(CN)C1 → CCN1CC=C(CN)C1.O: 72, 18
- N=C(CCl)N(O)[SiH3] → N=C(CCl)N=[SiH2].O: 74, -7
- CO[C@H](C)[C@H](F)C(C)(C)O → COC(C)C(F)=C(C)C.O: 74, 14
- CN=C=C(O)C(C)C → C=NC#CC(C)C.O: 75, 18
- CCCC(O)SN → CC/C=C\SN.O: 77, 15
- C#C[C@]1(O)C=C(CN)[C@H]1CC → C#CC1=C/C(=C\N)C1CC.O: 78, 4